Computed reactions and their energies (gas phase, no zero-point energy; products apart; ±0.5 kcal/mol)

reaction, reaction energy (kcal/mol)
C=C(S)C(=S)O[SiH3] -> C=C1S[SiH2]OC1=S.[H][H] | -1
C=C(S)C(=S)O[SiH3] -> CC(=S)C(=S)O[SiH3] | 0
C=C(S)C(=S)O[SiH3] -> [SiH3]OC(=S)C1CS1 | -1